Addition: 15 computed examples (gas phase, electronic energies; relative to separate molecules; closed-shell steps only; from a machine-learned potential)

(barrier, reaction energy; kJ/mol)
C=C=C=C(Cl)Cl.S=C1NCCO1 → C=C(C=C(Cl)Cl)SC1=NCCO1: 58 ± 4, -146 ± 4
C1=CC2=C(CS2)O1.SC1=CCO1 → S=C1OC[C@H]1[C@@H]1COC2=C1SC2: 78 ± 4, -150 ± 4
N#CC#CCN.NC=C=C(O)Cl → N#CC(=C=CN)C(O)(Cl)/C=C/N: 105 ± 4, -188 ± 4
N#CNO.OC1C=C1CBr → ON=C=N[C@]1(CBr)C[C@@H]1O: 107 ± 3, -147 ± 3
C=C=C=C(Cl)Cl.S=C1NCCO1 → CC#CC(Cl)(Cl)SC1=NCCO1: 123 ± 4, -63 ± 4
C#CPCOC.NC(=S)c1ccno1 → C=C(PCOC)SC(=N)c1ccno1: 124 ± 4, -79 ± 4
C=c1osc(=S)c1=C.N=C1CC1=S → C=C1C(=S)SOC1CSC1=CC1=N: 125 ± 4, -107 ± 4
C=C(N)OC=N.CC(C#N)N=S → CC(N=S)C(=N)CC(=N)OC=N: 136 ± 9, -79 ± 9
CN(Br)CN.O=C(Cl)N1CN1 → CN(Br)CNC(O)(Cl)N1CN1: 142 ± 3, -32 ± 3
C1=C2CC2=CS1.N/C(S)=C\CF → N[C@](S)(/C=C\F)[C@@H]1SC=C2C[C@H]21: 156 ± 4, -77 ± 4
CS/C=C(\C)Br.NCCCON → CS[C@H](NOCCCN)[C@H](C)Br: 213 ± 4, -96 ± 4
N=C(Cl)C=C=O.O=C1CC=C1F → O=C=C/C(Cl)=N\C1(F)CCC1=O: 239 ± 4, -95 ± 4
C=C(Br)CSP.NC(F)N=C=O → C=C(Br)CSPO/C=N/C(N)F: 254 ± 4, -61 ± 4
CCc1c[nH]cn1.SC1=COPC1 → CCC1=NCN[C@H]1[C@H]1POC=C1S: 266 ± 4, 8 ± 4
C=C(Br)CSP.NC(F)N=C=O → C=C(Br)[C@H](SP)C(=O)N[C@H](N)F: 295 ± 4, -60 ± 4